Easiest calculated reactions found for O=[N+]([O-])C1CN1, by partner (gas phase, electronic energies; relative to the pair in contact; products in contact; ±2 kJ/mol)

| partner | products | barrier (kJ/mol) | reaction energy (kJ/mol) |
|---|---|---|---|
| bromide | BrC1CN1.O=N[O-] | 190 | 94 |
| ammonium | N.O=[N+]([O-])C1C[NH2+]1 | 7 | 4 |
| chloride | N=CCCl.O=N[O-] | 97 | -11 |
| azide ion | C1=NC1.O=N[O-].[N-]=[N+]=N | 115 | 97 |
| acetylium | C1=[NH+]C1.CC(=O)ON=O | 85 | 74 |
| methoxide | COCNC=[N+]([O-])[O-] | 44 | -151 |